[1,5] hydrogen shift, calculated (electronic energies, gas phase; closed-shell steps only; machine-learned potential, ±3 kJ/mol)

(barrier; kJ/mol)
- CC(C)c1ccc(C2CCC2)[nH]1 → CC(C)C1=NC(C2CCC2)C=C1: 198
- C[Si](C)(C)c1ccc(CF)[nH]1 → C[Si](C)(C)C1C=CC(CF)=N1: 204
- NCc1ccc(O)[nH]1 → NCC1C=CC(O)=N1: 209
- C#CCc1ccc[nH]1 → C#CCC1C=CC=N1: 211
- C#Cc1ccc[nH]1 → C#CC1=NCC=C1: 211
- ClCc1ccc[nH]1 → ClCC1C=CC=N1: 214
- OCc1ccc(CCl)[nH]1 → OCC1=NC(CCl)C=C1: 218
- CS(=O)(=O)c1ccc[nH]1 → CS(=O)(=O)C1C=CC=N1: 218
- O=Cc1ccc[nH]1 → O=CC1=NCC=C1: 222
- c1coc(-c2ccc(C3CO3)[nH]2)c1 → C1=C[C@@H](c2ccco2)N=C1[C@H]1CO1: 224
- COc1ccc(P(C)C)[nH]1 → COC1C=CC(P(C)C)=N1: 224
- COC(=O)c1ccc(Br)[nH]1 → COC(=O)C1C=CC(Br)=N1: 227
- CC(=O)Nc1ccc(B(O)O)[nH]1 → CC(=O)NC1C=CC(B(O)O)=N1: 244
- COCc1ccc(C=O)[nH]1 → COCC1C=CC(C=O)=N1: 246
- C=C(O)/C(Cl)=C/S → C/C(O)=C(/Cl)C=S: 259